Computed activation energies (gas phase, electronic energies; relative to separate molecules; closed-shell steps only)

# CC[C@]1(C)OCCO[C@H]1O
→ CCC(C)(C=O)OCCO: Ea = 51.0 ± 0.4 kcal/mol
→ CCC(C)([C]O)OCCO: Ea = 83.7 ± 0.4 kcal/mol
→ C=CO[C@@H](O)[C@@](C)(O)CC: Ea = 84.1 ± 0.4 kcal/mol
→ CC[C@@H](C)[C@H](O)OCC=O: Ea = 91.5 ± 2.0 kcal/mol
→ C=C.C[C-]1[OH+]CCOC1O: Ea = 110.1 ± 0.4 kcal/mol

# C=C1N2CC(=S)C(=O)C12F
→ C=C1SCC2=NC2(F)C1=O: Ea = 26.9 ± 0.7 kcal/mol
→ O=C=C1CN2C(F)=C2CS1: Ea = 49.7 ± 0.7 kcal/mol
→ C=C1N2C=C(S)C(=O)C12F: Ea = 62.0 ± 0.7 kcal/mol
→ CC1=C(F)C(=O)C(=S)C=N1: Ea = 66.2 ± 2.2 kcal/mol
→ C#CN1CC(=S)C(O)=C1F: Ea = 69.7 ± 0.7 kcal/mol

# BC.FC(F)(F)C1CO1
→ CB[C@H]1O[C@@H]1C(F)(F)F.[H][H]: Ea = 22.9 ± 0.6 kcal/mol
→ CBC1(C(F)(F)F)CO1.[H][H]: Ea = 25.4 ± 0.6 kcal/mol
→ B[C@H]1O[C@@H]1C(F)(F)F.C: Ea = 30.1 ± 0.7 kcal/mol
→ CBC(OC)C(F)(F)F: Ea = 31.7 ± 0.6 kcal/mol
→ BC(OCC)C(F)(F)F: Ea = 41.9 ± 0.6 kcal/mol
→ CBF.FC(F)C1CO1: Ea = 53.6 ± 0.6 kcal/mol

# C1CC1C1CO1.CBC
→ CBC[C@H](CC)[C@H]1CO1: Ea = 56.1 ± 0.6 kcal/mol
→ C[BH-](C)[OH+]CC=C1CC1: Ea = 70.0 ± 0.6 kcal/mol

# CB/C=C/OC(F)C(C)C
→ C/B=C\COC(F)C(C)C: Ea = 49.6 ± 0.7 kcal/mol
→ CBCC=O.CC(C)=CF: Ea = 57.3 ± 0.7 kcal/mol
→ CB/C=C/F.CC(C)C=O: Ea = 72.4 ± 0.7 kcal/mol

# C=CN(C)C.CSC1CO1
→ CS[C@]1([C@H](C)N(C)C)CO1: Ea = 60.1 ± 0.7 kcal/mol

# CC1C=C1OC#N
→ C#CC(C)N=C=O: Ea = 32.3 ± 0.5 kcal/mol
→ CC=C=CN=C=O: Ea = 35.1 ± 0.5 kcal/mol
→ C#N.CC1=CC1=O: Ea = 66.3 ± 0.5 kcal/mol

# C=CC(=C)OC.O=CC1CO1
→ COC1=CCO[C@H]([C@H]2CO2)C1: Ea = 21.9 ± 0.4 kcal/mol
→ COC1=CCO[C@H]([C@@H]2CO2)C1: Ea = 25.2 ± 0.5 kcal/mol
→ COC1=CC[C@H]([C@@H]2CO2)OC1: Ea = 28.1 ± 0.5 kcal/mol
→ COC1=CC[C@H]([C@H]2CO2)OC1: Ea = 30.1 ± 0.5 kcal/mol
→ C/C=C(\CC(=O)C1CO1)OC: Ea = 38.3 ± 0.5 kcal/mol
→ C=C[C@H](CC(=O)[C@H]1CO1)OC: Ea = 40.5 ± 0.4 kcal/mol
→ C=C(CCO/C=C1\CO1)OC: Ea = 52.1 ± 0.5 kcal/mol
→ C=CC1(OC)CC=CO1.C=O: Ea = 52.5 ± 2.1 kcal/mol
→ CO/C(C)=C/C[C@H]1O[C@@H]1C=O: Ea = 55.5 ± 0.4 kcal/mol
→ CO/C(C)=C/CC1(C=O)CO1: Ea = 57.1 ± 0.5 kcal/mol